Loss of formaldehyde, calculated barrier and reaction energy (gas phase, no zero-point energy; products apart; closed-shell steps only)

(barrier, reaction energy; eV)
C/C=C(\F)C(C)OC>>C/C=C(/F)CC.C=O  2.25 ± 0.03  0.48 ± 0.02
O=C(Br)CC(=O)CCO>>C=O.CC(=O)CC(=O)Br  4.06 ± 0.03  0.85 ± 0.03
CC#CC(NCO)OC>>C=O.CC#CC(N)OC  1.99 ± 0.03  0.82 ± 0.03
COC(=C=C(Cl)/N=C/S)C=N>>C=O.N=CC#CC(Cl)/N=C/S  2.48 ± 0.03  0.87 ± 0.03
COC(=O)C(=O)CC=O>>C=O.O=C=C(O)CC=O  3.41 ± 0.02  2.16 ± 0.02